Lowest calculated barriers found (electronic energies, gas phase; reactants and products apart; closed-shell steps only; from a machine-learned potential)

**C1=NSCS1.CN/C=N/CCl**
- CN[C@H](/N=C\Cl)[C@H]1NSCS1: Ea = 167 ± 3 kJ/mol   reaction energy -20 ± 3 kJ/mol  (addition)
- CNC(/N=C/Cl)N1CSCS1: Ea = 171 ± 3 kJ/mol   reaction energy -3 ± 3 kJ/mol  (addition)
- C/N=C\N(CCl)C1NSCS1: Ea = 172 ± 3 kJ/mol   reaction energy +3 ± 3 kJ/mol  (addition)
- CN(/C=N/CCl)C1NSCS1: Ea = 218 ± 3 kJ/mol   reaction energy -33 ± 3 kJ/mol  (addition)
- CN1SCSC1N(C=N)CCl: Ea = 378 ± 3 kJ/mol   reaction energy -35 ± 3 kJ/mol

* * *

**C=N/C=C(/C)CC([SiH3])S**
- C=[N+]=C[C@H](C)C[C@@H]([SiH3])[S-]: Ea = 184 ± 9 kJ/mol   reaction energy +176 ± 9 kJ/mol  ([1,4] hydrogen shift)
- C/N=C\C(C)=C/C([SiH3])S: Ea = 187 ± 3 kJ/mol   reaction energy +14 ± 3 kJ/mol  ([1,5] hydrogen shift)
- C[C@H]1C=NCS[C@@H]([SiH3])C1: Ea = 191 ± 3 kJ/mol   reaction energy -52 ± 3 kJ/mol
- C[C@H]1C=NC[SiH2][C@H](S)C1: Ea = 200 ± 3 kJ/mol   reaction energy -81 ± 3 kJ/mol
- C=[N+]1[CH-][C@H](C)C[C@H](S)[SiH2]1: Ea = 205 ± 3 kJ/mol   reaction energy +4 ± 3 kJ/mol
- [CH2-][NH+]1C=C(C)CC(S)[SiH2]1: Ea = 235 ± 3 kJ/mol   reaction energy +166 ± 3 kJ/mol
- C=NC=C(C)C.[SiH3]C=S: Ea = 324 ± 3 kJ/mol   reaction energy +106 ± 3 kJ/mol

* * *

**C=NCCCCl.COC(S)C#N**
- CO[C@H](S)C(=N)N1CC[C@H](Cl)C1: Ea = 256 ± 4 kJ/mol   reaction energy -137 ± 4 kJ/mol